Calculated relative energies of isomers, kcal/mol (gas phase, no zero-point energy; best shapes found; machine-learned potential)

CS/C=C/C=C(\[O-])C=[NH2+]  0.0
CSC=C=C/C(O)=C/N  6.5 ± 0.7
CSC#C/C=C(/O)CN  9.0 ± 0.7
C#C/C=C(/O)C(N)SC  11.3 ± 0.7
CS/C=C1/C=C([O-])C1[NH3+]  21.0 ± 0.7
CSCC1=CC1(O)C=N  25.3 ± 0.7

FC1=PCC1  0.0
C=C(F)C=P  2.0 ± 0.3
C=CC(F)=P  4.0 ± 0.3
FC1CC1=P  25.1 ± 0.3
F[C@]12C[C@H]1P2  26.7 ± 0.3

C=C(C)C(O)C(=O)SC  0.0
C=C(C)/C(O)=C(\O)SC  16.4 ± 0.6
C=C1C[C@](O)(SC)[C@@H]1O  24.0 ± 0.6
C=C(C)[C@H]1O[C@]1(O)SC  27.4 ± 0.6
C=C(C)C([O-])C(=O)[SH+]C  58.7 ± 0.6

C/C=C/C(=O)N(C)C(C)N  0.0
C=C(C)C(=O)N(C)C(C)N  1.8 ± 0.7
CC(N)N(C)C(=O)C1CC1  6.0 ± 0.7
CC(N)N(C)C(O)=C1CC1  42.7 ± 0.7

C/C=N\[C@@H]1B(OC)O[C@H]1C  0.0
COB1C(C)=N[C@H]1[C@H](C)O  31.5 ± 0.7
COB1[C@H](C)N2O[C@@H](C)[C@@H]12  80.4 ± 0.7

CC1SCCC1=O  0.0
C=C1SCCC1O  12.3 ± 0.5
C[C@]12O[C@H]1CCS2  20.2 ± 0.5
C=C(C=O)SCC  21.3 ± 0.5
C=CC(O)C(C)=S  27.9 ± 0.5